[1,5] hydrogen shift, calculated barrier and reaction energy (electronic energies, gas phase; closed-shell steps only; ±0.02 eV)

(barrier, reaction energy; eV)
NC(=O)C1=C(N)CCC(=O)S1>>N=C1CCC(=O)S/C1=C(\N)O  0.51  0.49
C#C/C(=C/C)CNC>>C#C[C-](C=C)C[NH2+]C  1.89  1.80
CC(=S)OC#C/C=C\CN>>CC(=S)OC=C=C/C=C/N  1.78  -0.63
CC(C)=C1ON=CN=C1S>>C=C(C)C1=C(S)NC=NO1  3.80  0.34
OCCc1cnco1>>OC/C=C1\C=NCO1  4.04  0.77
ClCc1cnco1>>Cl/C=C1\C=NCO1  3.90  0.75
C=C(C)SNO>>CC(C)=[S+]N[O-]  1.33  1.11
C/C(N)=C1/CC=CN=N1>>C/C(N)=C1/C=CC=NN1  2.35  -0.23
O=C=C1CC=C1Cl>>O=CC1=C(Cl)C=C1  3.03  1.17
Oc1cnco1>>O=C1C=NCO1  4.35  -0.40